Calculated reaction energies (gas phase, electronic energies; reactants and products apart; closed-shell steps only; machine-learned potential)

CC1(C)CSP1

| product | reaction energy (kcal/mol) |
|---|---|
| C=C(C)C.P=S | +25.2 ± 0.4 |
| CCC1(C)PS1 | -1.8 ± 0.4 |

---

C=CCC(C=C)OC=O

| product | reaction energy (kcal/mol) |
|---|---|
| C=CC/C=C\COC=O | +1.0 ± 0.4 |
| C=C/C=C/C=C.O=CO | +6.5 ± 0.4 |
| C=C=CCC=C.O=CO | +26.5 ± 0.4 |
| C=CC1C=CCOCO1 | +17.5 ± 0.4 |
| O=COC1C=CCCC1 | -23.7 ± 0.4 |
| C[C@H]1CC=C[C@H]1OC=O | -20.3 ± 0.4 |
| C=C1CCC(OC=O)C1 | -19.9 ± 0.4 |

---

CC[C@]1(F)CO[C@H]1C

| product | reaction energy (kcal/mol) |
|---|---|
| C/C=C1\COC1C.F | +17.8 ± 0.6 |
| C=CC(F)(CC)CO | -4.5 ± 0.6 |
| C/C=C(\F)CC.C=O | +12.7 ± 0.6 |
| CCC1=COC1C.F | +19.4 ± 0.6 |
| C=C(F)CC.CC=O | +6.0 ± 0.6 |

---

C=C1C[C@H]2N[C@H]2O1

| product | reaction energy (kcal/mol) |
|---|---|
| CC(=O)CC1C=N1 | +6.9 ± 0.5 |
| C=C1C[CH-][NH+]=CO1 | +23.9 ± 0.5 |
| C=C(O)CC1C=N1 | +17.1 ± 0.5 |
| C=C1CC=NCO1 | -11.7 ± 0.5 |
| C=C=C[C@H]1N[C@H]1O | +24.4 ± 0.5 |

---

CC(=O)[C@]1(C)O[C@@H]1SN=O

| product | reaction energy (kcal/mol) |
|---|---|
| CC(=O)C(C)(C=S)ON=O | +0.9 ± 0.7 |
| CC(=O)C(C)(C=O)ON=S | -6.3 ± 0.7 |
| C=C(C(C)=O)C(O)SN=O | -12.4 ± 0.7 |
| C=C(O)[C@]1(C)O[C@@H]1SN=O | +9.0 ± 0.7 |

---

CC[C@](C)(Cl)S[C@@H](F)CCO

| product | reaction energy (kcal/mol) |
|---|---|
| C/C=C(/C)SC(F)CCO.Cl | +17.8 ± 0.8 |
| C/C=C(\C)SC(F)CCO.Cl | +19.4 ± 0.8 |
| C=C(CC)SC(F)CCO.Cl | +21.4 ± 0.8 |
| CCC(C)(Cl)S/C=C/CO.F | +14.8 ± 0.8 |
| C=C[C@H](F)S[C@@](C)(Cl)CC.O | +14.0 ± 0.8 |
| C=O.CC[C@](C)(Cl)S[C@H](C)F | +18.6 ± 0.8 |

---

CB1CSS1

| product | reaction energy (kcal/mol) |
|---|---|
| C=BCSS | +52.4 ± 0.3 |
| C=BSSC | +35.7 ± 0.4 |

---

C#C[Si]1(F)CC1.OCC[SiH3]

| product | reaction energy (kcal/mol) |
|---|---|
| F[Si]1(/C=C/OCC[SiH3])CC1 | -31.3 ± 0.7 |
| C=C([SiH2]CCO)[Si]1(F)CC1 | -41.5 ± 0.7 |
| C=C(OCC[SiH3])[Si]1(F)CC1 | -23.3 ± 0.7 |
| OCC[SiH2]/C=C/[Si]1(F)CC1 | -38.4 ± 0.7 |
| C#C[Si](F)(CC)[SiH2]CCO | -46.0 ± 0.7 |
| O/C=C(\CC[SiH3])[Si]1(F)CC1 | -38.1 ± 0.7 |

---

CN[C@](C)(OC)[C@@H](C)Cl

| product | reaction energy (kcal/mol) |
|---|---|
| C/N=C(/C)C(C)Cl.CO | +15.6 ± 0.6 |
| C/N=C(/C)OC.CCCl | +13.0 ± 0.6 |

---

NC(P)C(=O)F

| product | reaction energy (kcal/mol) |
|---|---|
| N[C@H]1O[C@]1(F)P | +29.7 ± 0.4 |
| F.NC(P)=C=O | +32.2 ± 0.5 |
| N[C@H]1P[C@]1(O)F | +23.0 ± 0.4 |
| N/C(P)=C(/O)F | +18.9 ± 0.4 |

---

N[C@H]1C[C@H](P)SS1

| product | reaction energy (kcal/mol) |
|---|---|
| N=CCC(P)SS | +11.7 ± 0.5 |
| N/C=C/C(P)SS | +12.2 ± 0.5 |
| NC(CC=P)SS | +13.4 ± 0.5 |
| NC(S)CC(P)=S | +16.2 ± 0.5 |

---

[BH3-]/[O+]=C/C=C\CC

| product | reaction energy (kcal/mol) |
|---|---|
| BOC/C=C\CC | -33.1 ± 0.5 |
| [BH3-][O+]1C=CCC1C | -0.7 ± 0.5 |
| [BH3-][O+](C)/C=C\C=C | +22.0 ± 0.5 |